Lowest calculated barriers found (gas phase, no zero-point energy; reactants and products apart; closed-shell steps only; from a machine-learned potential)

# COCC(C=S)OC
→ C=O.COC/C=C/S: barrier 41.9 ± 0.6 kcal/mol; energy change +9.8 ± 0.6 kcal/mol  (loss of formaldehyde)
→ COC/C(=C\S)OC: barrier 60.0 ± 0.6 kcal/mol; energy change -1.6 ± 0.6 kcal/mol  ([1,3] hydrogen shift)
# C=C(C(C)C)C(C)(Cl)C#N
→ C=C(C#N)C(=C)C(C)C.Cl: barrier 60.4 ± 0.7 kcal/mol; energy change +13.1 ± 0.7 kcal/mol  (loss of hydrogen chloride)
→ CC1=C(C(C)C)CN=C1Cl: barrier 69.6 ± 2.1 kcal/mol; energy change -11.2 ± 0.7 kcal/mol
→ CC(C)[C@]1(C)C[C@]1(Cl)C#N: barrier 80.3 ± 2.1 kcal/mol; energy change +4.1 ± 0.7 kcal/mol
→ C=C=C(C)C.CC(Cl)=C=N: barrier 81.9 ± 0.7 kcal/mol; energy change +59.3 ± 0.7 kcal/mol
→ C=C1C(C)(Cl)[C]NC1(C)C: barrier 85.7 ± 0.7 kcal/mol; energy change +28.3 ± 0.7 kcal/mol
→ CC(C)C1=CC(=N)C1(C)Cl: barrier 99.3 ± 0.7 kcal/mol; energy change +11.8 ± 0.7 kcal/mol
# NC1=C(F)C(C=O)=NCC1
→ C=N/C(C=O)=C(/F)C(=C)N: barrier 44.0 ± 0.7 kcal/mol; energy change +21.4 ± 0.7 kcal/mol  (ring opening)
→ NC1CC=NC(C=O)=C1F: barrier 47.2 ± 0.7 kcal/mol; energy change +6.0 ± 0.7 kcal/mol  ([1,5] hydrogen shift)
→ NC1=C(F)[C]NCC1.[C-]#[O+]: barrier 55.4 ± 0.7 kcal/mol; energy change +30.8 ± 0.7 kcal/mol  (loss of carbon monoxide)
→ N[C@]12CC=N[C@@]1(C=O)[C@@H]2F: barrier 56.6 ± 0.7 kcal/mol; energy change +17.3 ± 0.7 kcal/mol
→ NC1=C(F)/C(=C\[O-])[NH+]=CC1: barrier 61.9 ± 0.7 kcal/mol; energy change +17.0 ± 0.7 kcal/mol  ([1,2] hydrogen shift)
→ N=C1CCNC(C=O)=C1F: barrier 82.2 ± 0.7 kcal/mol; energy change -4.0 ± 0.7 kcal/mol  ([1,5] hydrogen shift)
→ NC1=CCN2[C@H](C=O)[C@@]12F: barrier 86.6 ± 0.7 kcal/mol; energy change +18.4 ± 0.7 kcal/mol
# C=C(N)[SiH2]Br.CC(C)(F)Br
→ C=C(N)[Si@H](Br)C[C@](C)(F)Br.[H][H]: barrier 72.6 ± 0.7 kcal/mol; energy change +5.1 ± 0.7 kcal/mol
# N[C@H]1O[C@@H](O)OCC1=O
→ N[C@H]1O[C@]12CO[C@H](O)O2: barrier 36.6 ± 0.6 kcal/mol; energy change +12.7 ± 0.6 kcal/mol
→ NC(O)C(=O)COC=O: barrier 37.6 ± 0.7 kcal/mol; energy change -10.1 ± 0.6 kcal/mol
→ NC(OC=O)C(=O)CO: barrier 39.2 ± 0.6 kcal/mol; energy change -9.0 ± 0.6 kcal/mol
# C=C(N)OCF.NC/N=C1\CO1
→ N=C(CC1(NCN)CO1)OCF: barrier 19.5 ± 0.8 kcal/mol; energy change -31.8 ± 0.8 kcal/mol  (addition)
→ N/C=N/[C@]1(C[C@H](N)OCF)CO1: barrier 34.6 ± 0.8 kcal/mol; energy change -41.4 ± 0.8 kcal/mol  (addition)
# CN/C=C(\S)C(C)N(C)NC
→ CNCC(=S)C(C)N(C)NC: barrier 58.9 ± 2.2 kcal/mol; energy change +5.3 ± 0.8 kcal/mol
→ CN/C=C(\[S-])C(C)[NH+](C)NC: barrier 64.0 ± 0.8 kcal/mol; energy change +6.2 ± 0.8 kcal/mol
→ C=N.CN/C=C(\S)C(C)NC: barrier 67.7 ± 0.8 kcal/mol; energy change -4.2 ± 0.8 kcal/mol
→ C.CNN(C)C(C)C(=S)C=N: barrier 71.5 ± 0.8 kcal/mol; energy change +10.5 ± 0.8 kcal/mol  (loss of methane)
→ C=C(S)C(C)N(C)NC.C=N: barrier 84.0 ± 2.2 kcal/mol; energy change +23.9 ± 0.8 kcal/mol
# C[C@H]1N[C@@]12C=CO2
→ CC1N/C1=C/C=O: barrier 21.9 ± 0.5 kcal/mol; energy change -20.6 ± 0.5 kcal/mol  (ring opening)
→ C#C.CC1NC1=O: barrier 70.1 ± 0.5 kcal/mol; energy change +16.6 ± 0.5 kcal/mol  (retro-[2+2] cycloaddition)
# OC1=NC1.P[SiH]1CC1
→ O[C@]12CC[Si@@H](P)N1C2: barrier 24.6 ± 0.6 kcal/mol; energy change -73.5 ± 0.6 kcal/mol
→ OC1CN1[Si]1(P)CC1: barrier 30.8 ± 0.6 kcal/mol; energy change -44.1 ± 0.6 kcal/mol  (addition)
→ O[SiH](P)CCC1=NC1: barrier 37.2 ± 0.6 kcal/mol; energy change -71.6 ± 0.6 kcal/mol
# C/C(=C/N)PO.CC(Br)C#N
→ C/C(=P\O)[C@H](N)/N=C/[C@@H](C)Br: barrier 30.4 ± 0.9 kcal/mol; energy change -7.9 ± 0.8 kcal/mol  (addition)
→ C[C@H](Br)C(=N)[C@](C)(C=N)PO: barrier 33.9 ± 0.8 kcal/mol; energy change -8.2 ± 0.8 kcal/mol  (addition)
→ CC(Br)=C=N[C@H](N)[C@H](C)PO: barrier 35.0 ± 0.8 kcal/mol; energy change +10.7 ± 0.8 kcal/mol  (addition)
→ C=C(PO)[C@H](N)C(=N)[C@H](C)Br: barrier 37.1 ± 0.8 kcal/mol; energy change -4.9 ± 0.8 kcal/mol  (addition)
→ C=C(PO)[C@H](N)/N=C/[C@@H](C)Br: barrier 40.5 ± 0.8 kcal/mol; energy change -5.0 ± 0.8 kcal/mol  (addition)
# CCC(CN)ON(C)CC=N
→ C/N=C/C=N.CCC(O)CN: barrier 54.3 ± 0.8 kcal/mol; energy change -24.1 ± 0.8 kcal/mol
→ C/C=C/CN.CN(O)CC=N: barrier 70.3 ± 0.8 kcal/mol; energy change +16.9 ± 0.8 kcal/mol
→ CCC(CNC=N)ON(C)C: barrier 83.5 ± 0.8 kcal/mol; energy change -9.8 ± 0.8 kcal/mol
→ C=N.CCCON(C)CC=N: barrier 110.3 ± 0.8 kcal/mol; energy change +23.8 ± 0.8 kcal/mol
# CC1(C)CCN1CN
→ C=N.CC1(C)CCN1: barrier 55.9 ± 0.6 kcal/mol; energy change +21.6 ± 0.6 kcal/mol
→ C=C(C)C.C=NCN: barrier 62.9 ± 2.1 kcal/mol; energy change +15.2 ± 0.6 kcal/mol  (retro-[2+2] cycloaddition)
→ C=C(C)CCNCN: barrier 66.5 ± 0.6 kcal/mol; energy change -2.7 ± 0.6 kcal/mol